Easiest reactions found, calculated (gas phase, no zero-point energy; products apart; closed-shell steps only; machine-learned potential)

**CCC[C@@](C)(N)[C@@H](O)CC**

| product | barrier (kJ/mol) | reaction energy (kJ/mol) |
|---|---|---|
| CC/C=C(\C)C(O)CC.N | 333 ± 3 | +73 ± 3 |
| CCCC(C)=N.CCCO | 454 ± 3 | +84 ± 3 |

---

**FCC1(F)CCCO1**

| product | barrier (kJ/mol) | reaction energy (kJ/mol) |
|---|---|---|
| F.FCC1=CCCO1 | 228 ± 2 | +91 ± 2 |
| F.F/C=C1\CCCO1 | 229 ± 2 | +99 ± 2 |
| F.F/C=C1/CCCO1 | 233 ± 2 | +99 ± 2 |
| FC1(F)CCCOC1 | 330 ± 2 | -10 ± 2 |
| OCCC/C(F)=C\F | 342 ± 2 | +102 ± 2 |
| O=C(CF)CCCF | 342 ± 2 | +28 ± 2 |
| C=CCC(O)(F)CF | 352 ± 2 | +38 ± 2 |
| FC1(F)CCCCO1 | 364 ± 2 | -55 ± 2 |
| OCC/C=C(\F)CF | 389 ± 2 | +90 ± 2 |

---

**C/C=C(C)/C=C1/CC1Cl**

| product | barrier (kJ/mol) | reaction energy (kJ/mol) |
|---|---|---|
| CC1=C[C@@]2(C[C@H]2Cl)[C@@H]1C | 169 ± 3 | +4 ± 3 |
| C=C/C(C)=C\[C@@H]1C[C@@H]1Cl | 284 ± 3 | -33 ± 3 |
| C/C=C(C)/C=C\C=C\Cl | 327 ± 9 | -73 ± 3 |

---

**C=C(CC#N)C(N)CC**

| product | barrier (kJ/mol) | reaction energy (kJ/mol) |
|---|---|---|
| C=C(/C=C/C)CC#N.N | 316 ± 3 | +43 ± 3 |
| CCC(N)C1=CC=NC1 | 332 ± 9 | -2 ± 3 |
| C=C1C[C]N[C@@H](C)[C@@H]1N | 403 ± 3 | +154 ± 3 |
| C=CCC#N.CCC=N | 434 ± 3 | +84 ± 3 |